Computed reactant, transition state and product (electronic energies, gas phase; from a machine-learned potential, ±3 kJ/mol)

CC1=C(C)C(C)(S)CP1 → C[C@H]1PC[C@]2(C)S[C@]12C

Reactant (Å):
C -1.7 1.4 1.7
C -1.1 0.7 0.5
C 0.1 0.2 0.5
C 1.2 0.2 1.5
C 0.5 -0.6 -0.8
C 1.9 -0.4 -1.3
S 0.3 -2.4 -0.5
C -0.5 -0.1 -1.9
P -2.1 0.5 -1.0
H -2.6 0.8 2.0
H -1.0 1.4 2.6
H -2.0 2.4 1.4
H 1.5 -0.8 1.8
H 0.8 0.6 2.5
H 2.0 0.8 1.2
H 2.1 -0.9 -2.2
H 2.1 0.7 -1.5
H 2.6 -0.8 -0.6
H -1.0 -2.4 -0.1
H -0.7 -0.9 -2.6
H -0.1 0.8 -2.4
H -2.6 -0.8 -0.7

Transition state (Å), 217 kJ/mol above it:
C -1.8 0.5 1.9
C -1.2 0.1 0.6
C 0.2 0.2 0.4
C 1.2 0.5 1.5
C 0.6 -0.4 -0.9
C 2.0 -0.2 -1.4
S 0.3 -2.2 -0.4
C -0.5 0.0 -1.9
P -2.1 0.4 -1.0
H -2.8 0.2 2.0
H -1.3 0.1 2.8
H -1.9 1.6 2.0
H 1.1 -0.2 2.3
H 1.0 1.5 1.8
H 2.2 0.5 1.1
H 2.1 -0.8 -2.4
H 2.2 0.8 -1.7
H 2.7 -0.6 -0.7
H -1.0 -1.1 0.4
H -0.7 -0.7 -2.7
H -0.2 1.0 -2.4
H -2.6 -0.9 -1.1

Product (Å), at -8 kJ/mol:
C -1.5 1.1 1.4
C -1.3 -0.2 0.7
C 0.1 -0.6 0.5
C 1.1 -0.3 1.6
C 0.5 -0.4 -1.0
C 1.9 0.1 -1.3
S 0.4 -2.1 -0.5
C -0.6 0.1 -1.8
P -2.2 -0.2 -0.9
H -2.5 1.4 1.5
H -1.0 1.1 2.4
H -1.0 1.9 0.8
H 0.8 -0.8 2.5
H 1.2 0.8 1.8
H 2.1 -0.7 1.4
H 2.1 -0.2 -2.4
H 1.9 1.2 -1.3
H 2.7 -0.3 -0.7
H -1.8 -1.0 1.3
H -0.6 -0.3 -2.8
H -0.5 1.2 -2.0
H -2.2 -1.6 -1.1

Changing bonds at start, saddle and product (Å; atoms numbered as listed): S7–H19 1.34, 1.86, 3.07; C2–H19 3.10, 1.30, 1.09; C3–S7 2.73, 2.47, 1.83


CCC(=O)N(CC)O/C=C/O → CC/N=C(\CC)OC(O)C=O ([3,3] sigmatropic shift)

Reactant (Å):
C -2.1 2.2 -1.4
C -0.7 1.8 -1.0
C -0.7 0.8 0.1
O -1.6 0.6 0.8
N 0.5 -0.0 0.2
C 1.8 0.5 -0.1
C 2.8 -0.6 -0.6
O 0.5 -0.8 1.3
C -0.0 -2.1 1.1
C -1.1 -2.4 1.7
O -1.6 -3.6 1.7
H -2.6 2.6 -0.5
H -2.1 3.0 -2.1
H -2.7 1.4 -1.7
H -0.1 2.6 -0.7
H -0.2 1.4 -1.9
H 1.7 1.3 -0.9
H 2.2 1.0 0.8
H 2.8 -1.4 0.2
H 2.4 -1.1 -1.5
H 3.7 -0.2 -0.7
H 0.5 -2.7 0.4
H -1.7 -1.6 2.3
H -2.5 -3.7 2.1

Transition state (Å), 107 kJ/mol above it:
C -2.0 1.4 -1.6
C -0.5 1.2 -1.1
C -0.5 0.7 0.3
O -1.5 0.2 0.8
N 0.7 0.7 1.0
C 1.9 1.0 0.4
C 2.5 -0.1 -0.5
O 0.9 -1.2 1.8
C 0.1 -2.0 1.2
C -1.2 -2.1 1.6
O -2.1 -2.9 0.9
H -2.5 2.0 -0.9
H -2.0 1.8 -2.6
H -2.5 0.4 -1.6
H -0.0 2.2 -1.1
H 0.0 0.6 -1.8
H 1.9 1.9 -0.2
H 2.6 1.2 1.2
H 2.7 -1.0 0.1
H 1.8 -0.4 -1.3
H 3.4 0.2 -0.9
H 0.4 -2.5 0.3
H -1.6 -1.5 2.4
H -3.0 -2.8 1.3

Product (Å), at -151 kJ/mol:
C -1.9 1.6 -1.3
C -0.8 0.6 -1.5
C -0.4 -0.1 -0.2
O -1.2 -1.2 0.0
N 0.5 0.1 0.6
C 1.4 1.2 0.3
C 2.7 0.7 -0.3
O 0.9 -2.6 2.5
C 0.3 -2.4 1.4
C -1.0 -1.8 1.3
O -1.9 -2.8 1.4
H -1.6 2.3 -0.6
H -2.2 2.0 -2.2
H -2.8 1.1 -0.9
H 0.1 1.1 -1.9
H -1.1 -0.2 -2.2
H 1.0 2.0 -0.3
H 1.7 1.7 1.3
H 3.2 -0.1 0.3
H 2.5 0.3 -1.3
H 3.4 1.5 -0.5
H 0.8 -2.7 0.4
H -1.2 -1.0 2.1
H -2.8 -2.5 1.4

Bond lengths, start to saddle to product (Å; atoms in order): N5–O8 1.41, 2.05, 3.38; O4–C10 3.15, 2.39, 1.43